Isomers by computed energy, kJ/mol (gas phase, electronic energies; best shapes found; ±3 kJ/mol)

| isomer | energy |
|---|---|
| COC(=O)CO/C=C\C#N | 0 |
| C=C(OC)OC(C#N)C=O | 108 |
| CO/C(O)=C\O/C=C\C#N | 112 |
| CO[C@]12CO[C@H](C=C=N1)O2 | 260 |